Easiest reactions found, calculated (gas phase, electronic energies; relative to separate molecules; products apart, ions in contact; closed-shell steps only)

Reactions of N=C1NC(=O)C1C#CF
- N#CNC(=O)C=C=CF: Ea = 185 ± 3 kJ/mol   energy change -73 ± 3 kJ/mol
- N=C=N.O=C=CC#CF: Ea = 216 ± 3 kJ/mol   energy change 131 ± 3 kJ/mol
- NC1=NC(=O)C1C#CF: Ea = 256 ± 3 kJ/mol   energy change 14 ± 3 kJ/mol
- N#CNC(=O)CC#CF: Ea = 363 ± 3 kJ/mol   energy change -11 ± 3 kJ/mol
- N=C(CC#CF)N=C=O: Ea = 437 ± 3 kJ/mol   energy change -21 ± 3 kJ/mol

Reactions of C=C(C#CC)/C(S)=C(/N)O
- CC#C/C(C)=C(\S)C(N)=O: Ea = 68 ± 3 kJ/mol   energy change -86 ± 3 kJ/mol
- C/C=C1\C\C1=C(/S)C(N)=O: Ea = 176 ± 3 kJ/mol   energy change -29 ± 3 kJ/mol
- C=C1/C(=C\C)C1(S)C(=N)O: Ea = 243 ± 3 kJ/mol   energy change 55 ± 3 kJ/mol

Reactions of C/N=C/NOC.CC1(S)C=C1
- C=N[C@@H](NOC)[C@H]1C[C@@]1(C)S: Ea = 124 ± 3 kJ/mol   energy change -186 ± 3 kJ/mol
- CO/N=C\N(C)[C@@H]1C[C@@]1(C)S: Ea = 136 ± 3 kJ/mol   energy change -211 ± 3 kJ/mol

Reactions of B[C@@]12C[C@@H](O1)[C@](O)(S)C2
- [OH2+][BH2-][C@@]12CC(=S)[C@@H](C1)O2: Ea = 167 ± 3 kJ/mol   energy change -29 ± 3 kJ/mol
- BC(=C)CC(O)(S)C=O: Ea = 191 ± 9 kJ/mol   energy change -42 ± 3 kJ/mol
- BC1(CC(O)=S)CCO1: Ea = 284 ± 3 kJ/mol   energy change -18 ± 3 kJ/mol

Reactions of C=C=CC(O)CSC
- C#CC.CSCC=O: Ea = 179 ± 2 kJ/mol   energy change 58 ± 2 kJ/mol
- C#CC.CS/C=C\O: Ea = 237 ± 2 kJ/mol   energy change 77 ± 2 kJ/mol
- C=C=C/C=C/SC.O: Ea = 294 ± 2 kJ/mol   energy change 40 ± 2 kJ/mol

Reactions of C=C=C(C(C)=O)C(C)NC
- C#C/C(=C(/C)O)C(C)NC: Ea = 197 ± 3 kJ/mol   energy change 35 ± 3 kJ/mol
- C=CNC.CC#CC(C)=O: Ea = 273 ± 3 kJ/mol   energy change 99 ± 3 kJ/mol
- CC(=O)C1=CCN(C)C1C: Ea = 462 ± 3 kJ/mol   energy change -99 ± 3 kJ/mol

Reactions of O=CCCl.[CH2-][S+](C)C
- C[S+](C)CCC=O.[Cl-]: Ea = 62 ± 2 kJ/mol   energy change -169 ± 2 kJ/mol
- [CH2-][S+](C)COCCCl: Ea = 242 ± 2 kJ/mol   energy change -16 ± 2 kJ/mol

Reactions of C=C1CC[C@@]1(O)[C@@H](O)S
- C=C1CCC1(O)C=S.O: Ea = 165 ± 3 kJ/mol   energy change 48 ± 3 kJ/mol
- C=C(CC)C(=O)C(O)S: Ea = 323 ± 3 kJ/mol   energy change -75 ± 3 kJ/mol

Reactions of C1NC2ON12.CCN([S+]=O)/C(N)=C\[O-]
- CCN(SOC12NCN1O2)/C(N)=C\O: Ea = 253 ± 10 kJ/mol   energy change -51 ± 4 kJ/mol

Reactions of CC(=S)C(C)C(F)F
- C/C(S)=C(\C)C(F)F: Ea = 246 ± 2 kJ/mol   energy change 16 ± 2 kJ/mol
- C=C(S)C(C)C(F)F: Ea = 256 ± 2 kJ/mol   energy change 22 ± 2 kJ/mol
- C/C(S)=C(/C)C(F)F: Ea = 259 ± 2 kJ/mol   energy change 14 ± 2 kJ/mol
- CC(=S)/C(C)=C/F.F: Ea = 272 ± 2 kJ/mol   energy change 68 ± 2 kJ/mol
- C/C=C\F.CC(F)=S: Ea = 293 ± 2 kJ/mol   energy change 113 ± 2 kJ/mol
- CC(=S)/C(C)=C\F.F: Ea = 302 ± 2 kJ/mol   energy change 76 ± 2 kJ/mol
- C[C@@]1(S)C[C@@H]1C(F)F: Ea = 318 ± 9 kJ/mol   energy change 48 ± 2 kJ/mol
- CC(=S)[C@@H](F)[C@H](C)F: Ea = 407 ± 2 kJ/mol   energy change 27 ± 2 kJ/mol

Reactions of CC#CSCCC
- C=CC.CC=C=S: Ea = 180 ± 2 kJ/mol   energy change 56 ± 2 kJ/mol
- C=CC.CC#CS: Ea = 273 ± 2 kJ/mol   energy change 104 ± 2 kJ/mol
- CC1[C]SCCC1: Ea = 275 ± 2 kJ/mol   energy change 54 ± 2 kJ/mol

Reactions of C=C1C(C)NOC1(C)C
- C=C1C(C)[NH+]([O-])C1(C)C: Ea = 254 ± 9 kJ/mol   energy change 123 ± 3 kJ/mol
- C=C(C)C(=C)C(C)NO: Ea = 284 ± 3 kJ/mol   energy change 52 ± 3 kJ/mol
- C=C(C(=O)CC)C(C)N: Ea = 306 ± 9 kJ/mol   energy change -143 ± 3 kJ/mol